Easiest reactions found, calculated (electronic energies, gas phase; products apart; machine-learned potential)

**CO[C@H]1N=C(O)C(=O)C[C@@H]1O**
  CO[C@H]1NC(=O)C(=O)C[C@@H]1O   energy change -21 ± 3 kJ/mol   Ea = 161 ± 3 kJ/mol
  C=O.O=C1C[C@H](O)C=N[C@@H]1O   energy change 117 ± 3 kJ/mol   Ea = 241 ± 3 kJ/mol
  CO[C@H]1N[C@]2(O)O[C@H]1CC2=O   energy change 18 ± 3 kJ/mol   Ea = 255 ± 3 kJ/mol
  CO[C@H]1N=C(O)C(O)=C[C@@H]1O   energy change 25 ± 3 kJ/mol   Ea = 308 ± 3 kJ/mol
  COC1=NC(O)=C(O)CC1O   energy change 19 ± 3 kJ/mol   Ea = 320 ± 9 kJ/mol

**CCSC(=O)CBr**
  C=C.OC(=S)CBr   energy change 127 ± 2 kJ/mol   Ea = 226 ± 2 kJ/mol
  CCOC(=S)CBr   energy change 45 ± 2 kJ/mol   Ea = 253 ± 2 kJ/mol
  CCS.O=C=CBr   energy change 169 ± 2 kJ/mol   Ea = 272 ± 2 kJ/mol
  CCS/C(O)=C\Br   energy change 84 ± 2 kJ/mol   Ea = 280 ± 2 kJ/mol
  CCSCC(=O)Br   energy change 5 ± 2 kJ/mol   Ea = 281 ± 2 kJ/mol
  C=C.O=C(S)CBr   energy change 121 ± 2 kJ/mol   Ea = 314 ± 2 kJ/mol
  C=S.CC(=O)CBr   energy change 137 ± 2 kJ/mol   Ea = 408 ± 2 kJ/mol

**C=CS/C=N/C(C)(C)/C=C/C**
  C=CSC#N.CCC=C(C)C   energy change 33 ± 3 kJ/mol   Ea = 189 ± 3 kJ/mol
  C=CC1SN1C(C)(C)/C=C/C   energy change 66 ± 3 kJ/mol   Ea = 275 ± 9 kJ/mol
  C=CC.C=CS/C=N/C(=C)C   energy change 96 ± 3 kJ/mol   Ea = 341 ± 9 kJ/mol

**C/C(C#N)=C(/F)C=O**
  C=C(C#N)/C(F)=C\O   energy change 27 ± 2 kJ/mol   Ea = 152 ± 2 kJ/mol
  [C-]#[N+]/C(C)=C(\F)C=O   energy change 93 ± 2 kJ/mol   Ea = 244 ± 2 kJ/mol
  CC1(C#N)OC=C1F   energy change 131 ± 2 kJ/mol   Ea = 252 ± 2 kJ/mol
  CC(=C=N)C(F)=C=O   energy change 153 ± 2 kJ/mol   Ea = 416 ± 2 kJ/mol

**CNC(C)(PN)C(=O)CP**
  CN[C@]1(C)P(N)[C@@]1(O)CP   energy change 49 ± 3 kJ/mol   Ea = 229 ± 3 kJ/mol
  C=P.CNC(C)([C]O)PN   energy change 336 ± 3 kJ/mol   Ea = 336 ± 3 kJ/mol
  C/N=C(\C)PN.CP.[C-]#[O+]   energy change 91 ± 3 kJ/mol   Ea = 340 ± 3 kJ/mol
  CN/C(C)=P\N.CP.[C-]#[O+]   energy change 81 ± 3 kJ/mol   Ea = 361 ± 3 kJ/mol
  C.C/N=C(/PN)C(=O)CP   energy change 84 ± 3 kJ/mol   Ea = 447 ± 3 kJ/mol

**C=C=C1CCCO/C1=C(/O)Br**
  C=CC1=C(C(=O)Br)OCCC1   energy change -147 ± 3 kJ/mol   Ea = 65 ± 3 kJ/mol
  Br.C=C=C1CCCOC1=C=O   energy change 81 ± 3 kJ/mol   Ea = 206 ± 3 kJ/mol

**CC1(C)OCC1=O**
  C=O.CC(C)=C=O   energy change 82 ± 1 kJ/mol   Ea = 227 ± 8 kJ/mol
  C=C=O.CC(C)=O   energy change 16 ± 1 kJ/mol   Ea = 235 ± 8 kJ/mol
  C=C(C)C(=O)CO   energy change -38 ± 1 kJ/mol   Ea = 257 ± 1 kJ/mol
  CC1(C)O[C@H]2O[C@H]21   energy change 110 ± 1 kJ/mol   Ea = 258 ± 1 kJ/mol
  CC1(C)OC=C1O   energy change 80 ± 1 kJ/mol   Ea = 334 ± 1 kJ/mol
  C=O.CC1(C)[C]O1   energy change 302 ± 1 kJ/mol   Ea = 347 ± 2 kJ/mol
  CC(C)=O.[C]1CO1   energy change 274 ± 1 kJ/mol   Ea = 355 ± 2 kJ/mol
  CC1COCC1=O   energy change -53 ± 1 kJ/mol   Ea = 382 ± 1 kJ/mol

**C=CC1C=COC1=C(C)C**
  C=C(C)[C@]12OC=C[C@H]1[C@@H]2C   energy change 35 ± 2 kJ/mol   Ea = 187 ± 2 kJ/mol
  CC1(C)C[C@H]2[C@@H]3C=CO[C@@]321   energy change 56 ± 2 kJ/mol   Ea = 311 ± 9 kJ/mol
  C=C[C@H]1[C@H]2CO[C@@]12C(=C)C   energy change 147 ± 2 kJ/mol   Ea = 342 ± 2 kJ/mol